Computed reactions, easiest found (electronic energies, gas phase; reactants and products apart; closed-shell steps only)

Reactant: C1CC1C1CN1.[SiH4]
Product: C=CC1CC1.N[SiH3]
Barrier: 54.9 ± 0.5 kcal/mol
Reaction energy: -36.7 ± 0.5 kcal/mol

Reactant: C1CC1C1CN1.[SiH4]
Product: [SiH3]NCCC1CC1
Barrier: 54.9 ± 0.5 kcal/mol
Reaction energy: -51.1 ± 0.5 kcal/mol

Reactant: C1CC1C1CN1.[SiH4]
Product: CC(N[SiH3])C1CC1
Barrier: 57.3 ± 0.6 kcal/mol
Reaction energy: -54.5 ± 0.5 kcal/mol

* * *

Reactant: C=C(C)C1CN1.CN(C)C
Product: CN(C)CC(C)(C)C1CN1
Barrier: 59.2 ± 2.1 kcal/mol
Reaction energy: -22.2 ± 0.7 kcal/mol

* * *

Reactant: CN(C)C.OC1CN1
Product: C1=NC1.CN(C)C.O
Barrier: 41.9 ± 0.6 kcal/mol
Reaction energy: 22.8 ± 0.6 kcal/mol

* * *

Reactant: CP(C)C.N#CCC1CN1
Product: C.CP(C)N1CC1CC#N
Barrier: 82.7 ± 0.7 kcal/mol
Reaction energy: -8.1 ± 0.7 kcal/mol

* * *

Reactant: C1CN1.CP(C)C
Product: CP1(C)(C)CCN1
Barrier: 58.6 ± 2.1 kcal/mol
Reaction energy: -12.6 ± 0.5 kcal/mol

Reactant: C1CN1.CP(C)C
Product: C.CP(C)N1CC1
Barrier: 81.2 ± 0.5 kcal/mol
Reaction energy: -7.6 ± 0.5 kcal/mol

* * *

Reactant: C#CCC1CN1.CP(C)C
Product: C=C(CC1CN1)CP(C)C
Barrier: 78.5 ± 0.7 kcal/mol
Reaction energy: -36.9 ± 0.7 kcal/mol

Reactant: C#CCC1CN1.CP(C)C
Product: C#CCC(CC)NP(C)C
Barrier: 109.2 ± 2.1 kcal/mol
Reaction energy: -40.2 ± 0.7 kcal/mol

* * *

Reactant: C=CO.O=CC1CN1
Product: O=CC[C@@H](O)[C@H]1CN1
Barrier: 16.8 ± 0.6 kcal/mol
Reaction energy: -23.5 ± 0.6 kcal/mol

Reactant: C=CO.O=CC1CN1
Product: OC1CNCC=CO1
Barrier: 62.6 ± 2.1 kcal/mol
Reaction energy: -33.3 ± 0.6 kcal/mol

Reactant: C=CO.O=CC1CN1
Product: O=CC1CN1CCO
Barrier: 85.6 ± 0.8 kcal/mol
Reaction energy: -16.4 ± 0.6 kcal/mol

* * *

Reactant: C=CO.COC(=O)C1CN1
Product: CO[C@@](O)(CC=O)[C@@H]1CN1
Barrier: 28.0 ± 0.7 kcal/mol
Reaction energy: -6.3 ± 0.7 kcal/mol

Reactant: C=CO.COC(=O)C1CN1
Product: COC(=O)[C@@H]1CN1[C@@H](C)O
Barrier: 53.8 ± 0.7 kcal/mol
Reaction energy: -21.6 ± 0.7 kcal/mol

Reactant: C=CO.COC(=O)C1CN1
Product: COC(=O)[C@@H]1CN1[C@H](C)O
Barrier: 56.2 ± 0.7 kcal/mol
Reaction energy: -21.2 ± 0.7 kcal/mol

Reactant: C=CO.COC(=O)C1CN1
Product: CO/C(OC(C)O)=C1\CN1
Barrier: 57.4 ± 0.7 kcal/mol
Reaction energy: 17.4 ± 0.7 kcal/mol